Calculated reactions, lowest barriers found (gas phase, no zero-point energy; reactants and products apart; closed-shell steps only; from a machine-learned potential)

From CCC(C)(F)CCC(C)(C)P
1. CC/C(C)=C/CC(C)(C)P.F; barrier 58 ± 1 kcal/mol; energy change +16 ± 1 kcal/mol  (loss of hydrogen fluoride)
2. C/C=C(\C)CCC(C)(C)P.F; barrier 59 ± 1 kcal/mol; energy change +17 ± 1 kcal/mol  (loss of hydrogen fluoride)
3. C.CCC(C)(F)CCC(C)=P; barrier 88 ± 2 kcal/mol; energy change +17 ± 1 kcal/mol  (loss of methane)
4. CCC(C)(F)CPC(C)(C)C; barrier 110 ± 2 kcal/mol; energy change -4 ± 1 kcal/mol
5. C/C=C(\C)F.CCC(C)(C)P; barrier 119 ± 1 kcal/mol; energy change +25 ± 1 kcal/mol

---

From C=C1COCN1/C(=C\N)OC
1. C=CCOC/N=C(/C=N)OC; barrier 69 ± 1 kcal/mol; energy change +7 ± 1 kcal/mol

---

From N/C=C(\C#CO)CN
1. N=CC(=C=CO)CN; barrier 40 ± 1 kcal/mol; energy change -7 ± 1 kcal/mol  ([1,5] hydrogen shift)

---

From C=C(F)[C@H]1C[SiH2]P[C@H]1O
1. C=C(F)C1C=P[SiH2]C1.O; barrier 55 ± 1 kcal/mol; energy change +10 ± 1 kcal/mol  (loss of water)
2. C=C(F)C(C=O)C[SiH2]P; barrier 63 ± 1 kcal/mol; energy change +10 ± 1 kcal/mol
3. C[C@@]1(F)O[C@@H]2P[SiH2]C[C@@H]21; barrier 67 ± 1 kcal/mol; energy change -5 ± 1 kcal/mol
4. C=C(F)C1C=[PH](O)[SiH2]C1; barrier 68 ± 1 kcal/mol; energy change +13 ± 1 kcal/mol  ([1,2] shift of a group)
5. C/C(F)=C\C[SiH2]PC=O; barrier 70 ± 2 kcal/mol; energy change +5 ± 1 kcal/mol
6. C=C=C1C[SiH2]PC1O.F; barrier 74 ± 1 kcal/mol; energy change +25 ± 1 kcal/mol  (loss of hydrogen fluoride)
7. O[C@H]1[C@@H]2C[SiH2]P1C[C@H]2F; barrier 86 ± 1 kcal/mol; energy change -18 ± 1 kcal/mol
8. C=C(F)CC[SiH2]PC=O; barrier 87 ± 1 kcal/mol; energy change +8 ± 1 kcal/mol

---

From C=C(S)NO.NCC#CBr
1. NC/C=C(\Br)CC(=S)NO; barrier 21 ± 1 kcal/mol; energy change -62 ± 1 kcal/mol  (addition)
2. NC/C=C(\Br)C/C(S)=N\O; barrier 30 ± 1 kcal/mol; energy change -57 ± 1 kcal/mol  (addition)

---

From CC(S)O[SiH3]
1. CC=O.[SiH3]S; barrier 41 ± 1 kcal/mol; energy change +19 ± 1 kcal/mol  (loss of acetaldehyde)
2. CC=S.O[SiH3]; barrier 43 ± 1 kcal/mol; energy change +14 ± 1 kcal/mol
3. CC1O[SiH2]S1.[H][H]; barrier 50 ± 1 kcal/mol; energy change +7 ± 1 kcal/mol  (loss of hydrogen)
4. C=CO[SiH3].S; barrier 61 ± 1 kcal/mol; energy change +22 ± 1 kcal/mol  (loss of hydrogen sulfide)
5. C=CS.O[SiH3]; barrier 64 ± 1 kcal/mol; energy change +17 ± 1 kcal/mol
6. CC(=S)O[SiH3].[H][H]; barrier 76 ± 1 kcal/mol; energy change +19 ± 1 kcal/mol  (loss of hydrogen)
7. [SiH3]OCCS; barrier 89 ± 1 kcal/mol; energy change +3 ± 1 kcal/mol
8. C.[SiH3]OC=S; barrier 89 ± 2 kcal/mol; energy change +10 ± 1 kcal/mol  (loss of methane)